Easiest calculated reactions found for N#CC(=O)O, by partner (gas phase, no zero-point energy; relative to separate molecules; products apart, ions in contact; from a machine-learned potential, ±3 kJ/mol)

| partner | products | barrier (kJ/mol) | reaction energy (kJ/mol) |
|---|---|---|---|
| N,N-dimethylvinylamine | CC=[N+](C)C.N#CC(=O)[O-] | 15 | -41 |
| methyl vinyl ether | COC(C)OC(=O)C#N | 61 | -88 |
| ethanol | CCO.O=C=O.[C-]#[NH+] | 71 | 9 |
| vinyl alcohol | N=C(CC=O)C(=O)O | 80 | -105 |
| cyclopentadiene | O=C(O)C1=N[C@H]2C=C[C@@H]1C2 | 81 | -49 |
| methyl azide | Cn1nnnc1C(=O)O | 82 | -150 |
| ozone | N#CC(=O)OOOO | 84 | 65 |
| 1-methoxybutadiene | C=CCC(OC)OC(=O)C#N | 88 | -64 |
| hydrogen cyanide | N#CC(=O)OC=N | 94 | -5 |
| dimethylamine | CN(C)C(O)(O)C#N | 104 | -33 |
| furan | O=C(O)C1=N[C@H]2C=C[C@@H]1O2 | 106 | 30 |
| 2-methoxybutadiene | COC1=CCC(C(=O)O)=NC1 | 107 | -135 |
| imidazole | N#CC(=O)OC1CN=CN1 | 113 | 2 |
| methylamine | CNC(O)(O)C#N | 119 | -28 |
| boron trifluoride | F.N#CC(=O)OB(F)F | 130 | 58 |
| ammonia | N#CC(N)(O)O | 147 | -10 |
| phosphine | N#CC(O)(O)P | 218 | -2 |